Calculated barriers (gas phase, no zero-point energy; closed-shell steps only; ±0.7 kcal/mol)

reaction, barrier (kcal/mol)
CCN(O)C1(C)CCNN1C -> CC[NH+]([O-])C1(C)CCNN1C | 54.3
CCN(O)C1(C)CCNN1C -> C=NC(C)(CCN)N(O)CC | 77.1
C[SiH2]C(C)(C)SC(C)C -> C=C(C)[SiH2]C.CC(C)S | 64.5
C[SiH2]C(C)(C)SC(C)C -> C[SiH2]CC(C)SC(C)C | 83.1
C[SiH2]C(C)(C)SC(C)C -> C[SiH2]C(C)CSC(C)C | 90.4